Calculated reactions, lowest barriers found (gas phase, electronic energies; products apart; closed-shell steps only; machine-learned potential)

From CS(=O)C(O)/C=C\C=O
  CS(=O)/C(O)=C\C=C/O   Ea = 36.7 ± 0.7 kcal/mol; ΔE = 3.8 ± 0.6 kcal/mol  ([1,5] hydrogen shift)
  C=S=O.O=CC/C=C/O   Ea = 42.3 ± 0.6 kcal/mol; ΔE = 19.9 ± 0.6 kcal/mol
  CS(=O)C1C=CC(O)O1   Ea = 47.6 ± 0.6 kcal/mol; ΔE = -1.4 ± 0.6 kcal/mol
  C[S+](O)/C(O)=C\C=C\[O-]   Ea = 54.7 ± 0.6 kcal/mol; ΔE = 26.9 ± 0.6 kcal/mol  ([1,3] hydrogen shift)
  [CH2-][S+](O)C(O)/C=C\C=O   Ea = 56.6 ± 0.6 kcal/mol; ΔE = 31.9 ± 0.6 kcal/mol  ([1,3] hydrogen shift)


From COC(C(C)C)P(C)C
  CC(C)=CP(C)C.CO   Ea = 68.3 ± 0.6 kcal/mol; ΔE = 10.8 ± 0.6 kcal/mol  (loss of methanol)
  C=O.CC(C)CP(C)C   Ea = 82.7 ± 2.1 kcal/mol; ΔE = 7.6 ± 0.6 kcal/mol  (loss of formaldehyde)
  COCC(C)(C)P(C)C   Ea = 103.0 ± 2.1 kcal/mol; ΔE = -1.4 ± 0.6 kcal/mol


From S=C1C[C-]2[S+]3OC123
  O=C1C(=S)CC1=S   Ea = 18.2 ± 2.2 kcal/mol; ΔE = -55.5 ± 0.5 kcal/mol
  C=C1[S+]2OC12[C-]=S   Ea = 19.6 ± 0.6 kcal/mol; ΔE = -22.7 ± 0.5 kcal/mol  (ring opening)


From CCC(=O)/C=C/C(O)C(F)(F)F
  C/C=C(O)/C=C/C(O)C(F)(F)F   Ea = 73.9 ± 0.8 kcal/mol; ΔE = 7.5 ± 0.8 kcal/mol  ([1,3] hydrogen shift)
  CCC(=O)/C=C/C(O)=C(F)F.F   Ea = 77.2 ± 0.8 kcal/mol; ΔE = 25.6 ± 0.8 kcal/mol  (loss of hydrogen fluoride)
  CCC(=O)C=C=CC(F)(F)F.O   Ea = 82.2 ± 0.8 kcal/mol; ΔE = 23.9 ± 0.8 kcal/mol  (loss of water)


From COC(=O)C(O)/C=C/C(=O)[SiH3]
  COC(=O)[C@@H]1O[C@H]1/C=C(\O)[SiH3]   Ea = 54.2 ± 0.8 kcal/mol; ΔE = 15.1 ± 0.8 kcal/mol
  COC(=O)[C@@H](O)C[C@@H]1[SiH2]C1=O   Ea = 60.2 ± 0.8 kcal/mol; ΔE = 21.1 ± 0.8 kcal/mol
  CO.O=C/C=C/C(=O)[SiH3].[C-]#[O+]   Ea = 63.6 ± 0.8 kcal/mol; ΔE = 32.2 ± 0.8 kcal/mol
  COC(=O)[C@@H]1[C@@H](O)[C@@H]1C(=O)[SiH3]   Ea = 64.7 ± 0.8 kcal/mol; ΔE = 9.6 ± 0.8 kcal/mol
  CO.O=CC(=O)/C=C/C(=O)[SiH3]   Ea = 66.4 ± 0.8 kcal/mol; ΔE = 33.4 ± 0.8 kcal/mol  (loss of methanol)
  CO.O=C=C(O)/C=C/C(=O)[SiH3]   Ea = 77.5 ± 0.8 kcal/mol; ΔE = 45.4 ± 0.8 kcal/mol  (loss of methanol)


From CC1(C)CNCC1F
  CC1(C)C=CNC1.F   Ea = 58.2 ± 0.6 kcal/mol; ΔE = 9.8 ± 0.6 kcal/mol  (loss of hydrogen fluoride)
  C=NCC(C)(C)CF   Ea = 85.4 ± 2.1 kcal/mol; ΔE = 12.8 ± 0.6 kcal/mol
  C=NCC(F)C(C)C   Ea = 107.0 ± 0.7 kcal/mol; ΔE = 12.2 ± 0.6 kcal/mol
  C[C@@H]1[C@H](C)NC[C@@H]1F   Ea = 124.4 ± 0.6 kcal/mol; ΔE = 0.5 ± 0.6 kcal/mol


From O=C(S)/C=C\C(O)F
  OC(=S)/C=C\C(O)F   Ea = 31.6 ± 0.6 kcal/mol; ΔE = 2.8 ± 0.6 kcal/mol  ([1,3] hydrogen shift)
  O/C(S)=C\[C@@H]1O[C@@H]1F   Ea = 39.1 ± 0.6 kcal/mol; ΔE = 27.6 ± 0.6 kcal/mol
  O[C@@]1(S)C=C[C@H](F)O1   Ea = 45.2 ± 0.6 kcal/mol; ΔE = 3.1 ± 0.6 kcal/mol
  F.O=C/C=C\C(=O)S   Ea = 54.0 ± 0.6 kcal/mol; ΔE = 9.9 ± 0.6 kcal/mol  (loss of hydrogen fluoride)
  O=C1S[C@@H]1C[C@@H](O)F   Ea = 63.1 ± 0.6 kcal/mol; ΔE = 4.2 ± 0.6 kcal/mol
  OC(S)=C=CC(O)F   Ea = 72.8 ± 0.6 kcal/mol; ΔE = 32.5 ± 0.6 kcal/mol  ([1,3] hydrogen shift)


From COCC(O)/C=C/C=O
  COC[C@@H]1O[C@@H]1/C=C/O   Ea = 78.6 ± 0.4 kcal/mol; ΔE = 22.0 ± 0.4 kcal/mol
  COCC=C=CC=O.O   Ea = 78.8 ± 0.4 kcal/mol; ΔE = 24.6 ± 0.4 kcal/mol  (loss of water)
  C=CC=O.COCC=O   Ea = 98.9 ± 0.4 kcal/mol; ΔE = 18.4 ± 0.4 kcal/mol